Isomers, calculated energies in kcal/mol (gas phase, no zero-point energy; best shapes found; machine-learned potential, ±0.6 kcal/mol)

C=CC(C)OC(=O)Cl < C/C=C/COC(=O)Cl < C[C@H]1C[C@@H]1OC(=O)Cl
0, 1, 9

CC(Br)(C=O)CCS ≈ CCC(S)(C=O)CBr ≈ CC(C=O)(CS)CBr < C[C@]1(CBr)CS[C@H]1O
0, 0, 0, 5